Computed reactant, transition state and product (gas phase, electronic energies; ±0.03 eV)

C=C1CC(F)(Br)NN1 → Br.C=C1CC(F)=NN1 (loss of hydrogen bromide)

14
reactant, positions in Å
C -0.13 -1.80 -1.28
C 0.04 -0.69 -0.57
C -0.41 -0.42 0.84
C -0.30 1.08 0.92
F -0.07 1.55 2.17
Br -2.00 1.91 0.33
N 0.79 1.41 0.07
N 0.69 0.48 -1.05
H -0.64 -2.64 -0.85
H 0.24 -1.88 -2.29
H -1.40 -0.80 1.07
H 0.32 -0.83 1.55
H 0.68 2.34 -0.30
H 1.64 0.28 -1.34

14
transition state, 1.16 eV above the reactant
C 0.25 -1.95 -1.13
C 0.10 -0.78 -0.52
C -0.44 -0.51 0.86
C 0.01 0.89 1.04
F -0.04 1.54 2.14
Br -2.06 2.67 0.05
N 0.56 1.38 -0.02
N 0.45 0.48 -1.09
H -0.06 -2.86 -0.64
H 0.65 -2.02 -2.13
H -1.54 -0.48 0.87
H -0.09 -1.18 1.64
H 0.34 2.37 -0.22
H 1.32 0.47 -1.61

14
product, 0.05 eV relative to the reactant
C 0.56 -2.08 -1.03
C 0.08 -1.01 -0.39
C -0.23 -0.86 1.08
C -0.33 0.63 1.13
F -0.48 1.29 2.26
Br -0.40 4.48 -1.03
N -0.30 1.23 0.01
N -0.24 0.24 -0.98
H 0.75 -2.99 -0.49
H 0.75 -2.05 -2.09
H -1.19 -1.30 1.34
H 0.53 -1.26 1.74
H -0.40 3.14 -0.52
H 0.33 0.54 -1.76

Changing bonds at start, saddle and product (Å; atoms numbered as listed): C4-Br6 1.99, 2.91, 4.41; N7-H13 1.01, 1.03, 1.98; Br6-H13 2.79, 2.44, 1.44